Isomers, calculated energies in kcal/mol (gas phase, no zero-point energy; best shapes found; machine-learned potential, ±0.6 kcal/mol)

C=N/C=C1/CC=C1CN  0.0
C=CC(=C=CN=C)CN  8.3
C=NC#C/C(=C\C)CN  9.3

CO[Si](C)(Br)C1(Cl)CCC1  0.0
CO[Si](Cl)(CBr)C1CCC1  3.0
CO[SiH](CBr)C1(Cl)CCC1  42.8

CC1=NC(C)[SiH2]C1  0.0
C=C[SiH2]N=C(C)C  3.1
C=C(C)N1[SiH2]C1C  26.2
CC(C)=[N+]1[SiH-]C1C  33.5
CC(C)=[N+]1[SiH2][C-]1C  52.4

NC1=CCC(F)O1  0.0
N/C(F)=C/CC=O  10.2
N=C=CCC(O)F  17.8

CS[C@@]1(N)C[C@H](C)SN1  0.0
CSC(=N)CC(C)SN  3.7
CS/C(N)=C\C(C)SN  10.8

COCNC(C)C(N)=O  0.0
COCN/C(C)=C(\N)O  23.0
COCN/C(C)=C(\[NH3+])[O-]  40.1